Partners for C#CCCC(=O)C=C: lowest calculated barriers found (gas phase, no zero-point energy; relative to separate molecules; closed-shell steps only; from a machine-learned potential, ±3 kJ/mol)

- 1-methoxybutadiene → C#CCCC1=CC[C@H](OC)[C@@H](C=C)O1 (barrier 128 kJ/mol, reaction energy -84 kJ/mol)
- hydrazine → C#CCCC(=O)CCNN (barrier 168 kJ/mol, reaction energy -75 kJ/mol)
- phosphaethene → C#CCCC1=CCPCO1 (barrier 65 kJ/mol, reaction energy -117 kJ/mol)
- ethanol → C#CCCC(O)(C=C)OCC (barrier 160 kJ/mol, reaction energy -37 kJ/mol)
- hydroxylamine → C#CCC/C(O)=C/CNO (barrier 74 kJ/mol, reaction energy -58 kJ/mol)
- hydrogen fluoride → C=CC(=O)CCC(=C)F (barrier 192 kJ/mol, reaction energy -115 kJ/mol)